Isomers by computed energy, kcal/mol (gas phase, electronic energies; best shapes found; ±0.7 kcal/mol)

N#C[C@@H]1[C@@H]2CP2O[C@H]1C#N < N#C/C(O)=C(\C#N)C1CP1 < N#CC(=O)[C@H](C#N)[C@@H]1CP1 < C=C(P)C(C#N)C(=O)C#N
0.0, 19.8, 22.1, 27.7